Isomers by computed energy, kcal/mol (electronic energies, gas phase; best shapes found; ±0.6 kcal/mol)

C[C@H]1CS[C@@H](F)[C@H]1CCl < C[C@H]1CS[C@]1(CF)CCl < CC(CS)/C(=C\F)CCl < C[C@H]1[C@H](S)[C@]1(CF)CCl
0.0, 15.6, 21.4, 25.0

C=C(C(C)C)C(C)(N)F < CC(=N)C(CF)C(C)C < C/C(N)=C(/CF)C(C)C < CC(C)[C@]1(CF)C[C@H]1N
0.0, 3.6, 5.7, 16.5